Computed reactant, transition state and product (gas phase, no zero-point energy; machine-learned potential, ±0.7 kcal/mol)

CC/C=N/C(CS)=C(\C)N → C=C(/N=C/CC)C(C)=N.S (loss of hydrogen sulfide)

Reactant (Å):
C 3.04 1.69 0.97
C 1.62 2.12 0.62
C 0.74 0.94 0.39
N 0.20 0.71 -0.73
C -0.63 -0.43 -0.85
C -0.29 -1.33 -2.00
S 0.60 -2.80 -1.35
C -1.71 -0.68 -0.08
C -2.26 0.25 0.96
N -2.50 -1.81 -0.32
H 3.67 2.56 1.20
H 3.05 1.03 1.84
H 3.50 1.15 0.14
H 1.21 2.71 1.44
H 1.61 2.74 -0.28
H 0.61 0.25 1.23
H -1.19 -1.66 -2.51
H 0.35 -0.79 -2.69
H 0.74 -3.44 -2.52
H -2.11 -0.15 1.97
H -3.33 0.36 0.80
H -1.80 1.23 0.91
H -1.98 -2.63 -0.58
H -3.13 -2.02 0.44

Transition state (Å), 34 kcal/mol above it:
C 3.04 1.54 1.12
C 1.65 2.07 0.76
C 0.75 0.97 0.34
N 0.19 0.95 -0.81
C -0.64 -0.16 -1.10
C -0.36 -0.98 -2.15
S 0.20 -3.53 -0.89
C -1.72 -0.51 -0.23
C -2.34 0.47 0.71
N -2.12 -1.75 -0.24
H 3.69 2.35 1.46
H 2.98 0.80 1.92
H 3.51 1.07 0.26
H 1.22 2.56 1.63
H 1.71 2.80 -0.04
H 0.60 0.15 1.05
H -1.08 -1.71 -2.48
H 0.50 -0.79 -2.77
H -0.03 -3.90 -2.15
H -1.92 0.37 1.71
H -3.41 0.29 0.78
H -2.17 1.49 0.38
H -1.40 -2.53 -0.58
H -2.86 -2.02 0.38

Product (Å), at 14 kcal/mol:
C 3.02 0.75 1.08
C 1.77 1.59 0.84
C 0.65 0.74 0.33
N 0.22 0.85 -0.86
C -0.81 -0.05 -1.26
C -0.80 -0.55 -2.50
S 0.90 -3.10 0.17
C -1.92 -0.37 -0.31
C -2.59 0.80 0.36
N -2.26 -1.59 -0.17
H 3.82 1.37 1.51
H 2.82 -0.07 1.77
H 3.38 0.33 0.15
H 1.46 2.06 1.77
H 1.96 2.38 0.11
H 0.27 -0.03 1.02
H -1.57 -1.25 -2.80
H -0.03 -0.26 -3.19
H 1.38 -2.47 -0.91
H -1.91 1.27 1.07
H -3.48 0.47 0.89
H -2.86 1.55 -0.37
H -0.37 -2.77 -0.13
H -3.06 -1.66 0.46

Bond lengths, start to saddle to product (Å; atoms in order): C6-S7 1.83, 2.90, 4.06; N10-H23 1.01, 1.11, 2.22; S7-H23 2.69, 1.91, 1.35